Easiest reactions found, calculated (electronic energies, gas phase; products apart; closed-shell steps only; from a machine-learned potential)

CC(O)(CO)NS
- CC(=O)CO.NS: energy change +0.54 ± 0.02 eV   barrier 1.83 ± 0.02 eV
- C/C(CO)=N\S.O: energy change +0.43 ± 0.02 eV   barrier 2.57 ± 0.02 eV  (loss of water)
- CC(=O)CNS.O: energy change +0.34 ± 0.02 eV   barrier 3.01 ± 0.02 eV  (loss of water)
- CC(=N)CO.OS: energy change +1.04 ± 0.02 eV   barrier 3.11 ± 0.02 eV

COC1(CC(C)=O)CC=N1
- C=C/N=C(\CC(C)=O)OC: energy change -0.66 ± 0.03 eV   barrier 1.29 ± 0.03 eV  (ring opening)
- C=C1C[C@@]2(OC)C[C@H](N2)O1: energy change +0.18 ± 0.03 eV   barrier 1.85 ± 0.03 eV
- C=O.CC(=O)CC1=NCC1: energy change +0.55 ± 0.03 eV   barrier 2.12 ± 0.03 eV  (loss of formaldehyde)
- CO[C@@]12C=CN1[C@](C)(O)C2: energy change +0.95 ± 0.03 eV   barrier 2.35 ± 0.03 eV
- CC(=O)/C=C1/CC=N1.CO: energy change +0.87 ± 0.03 eV   barrier 3.00 ± 0.03 eV  (loss of methanol)
- C=C(O)CC1(OC)CC=N1: energy change +0.44 ± 0.03 eV   barrier 3.11 ± 0.03 eV  ([1,3] hydrogen shift)

C[C@@H](F)C[C@@]1(C)C[C@@H]1C
- C/C=C/[C@@]1(C)C[C@@H]1C.F: energy change +0.60 ± 0.03 eV   barrier 2.58 ± 0.03 eV  (loss of hydrogen fluoride)
- C=C(C)[C@H](C)C[C@@H](C)F: energy change -0.30 ± 0.03 eV   barrier 3.06 ± 0.03 eV
- C/C(=C\C(C)F)C(C)C: energy change -0.24 ± 0.03 eV   barrier 3.41 ± 0.03 eV

CSN(C)C(O)Br
- Br.CSN(C)C=O: energy change +0.02 ± 0.02 eV   barrier 0.33 ± 0.02 eV  (loss of hydrogen bromide)
- CNSC.O=CBr: energy change +0.73 ± 0.02 eV   barrier 1.89 ± 0.02 eV
- C/N=C/O.CSBr: energy change +0.24 ± 0.02 eV   barrier 1.95 ± 0.02 eV
- C=S.CNC(O)Br: energy change +0.93 ± 0.02 eV   barrier 2.53 ± 0.02 eV
- CSN(Br)C(C)O: energy change +0.78 ± 0.02 eV   barrier 3.26 ± 0.03 eV

OC12CNCC1=NNC2=S
- C=[NH+]Cc1n[nH]c([S-])c1O: energy change +1.13 ± 0.04 eV   barrier 1.33 ± 0.04 eV  (ring opening)
- OC12CNCC1=NN=C2S: energy change +0.66 ± 0.03 eV   barrier 2.04 ± 0.03 eV  ([1,3] hydrogen shift)
- O.S=C1NN=C2CNC=C12: energy change -0.15 ± 0.03 eV   barrier 3.19 ± 0.03 eV  (loss of water)

CS(=O)CO/C=C\C=O
- C[S+]1COC(/C=C\[O-])O1: energy change +1.00 ± 0.03 eV   barrier 1.07 ± 0.03 eV  (ring closure (ring of 5))
- C[S+](O)[CH-]O/C=C\C=O: energy change +1.14 ± 0.03 eV   barrier 2.20 ± 0.03 eV  ([1,3] hydrogen shift)
- [CH2-][S+](O)CO/C=C\C=O: energy change +1.12 ± 0.03 eV   barrier 2.24 ± 0.03 eV  ([1,3] hydrogen shift)
- CS(=O)COC=C=CO: energy change +0.99 ± 0.03 eV   barrier 2.97 ± 0.03 eV  ([1,3] hydrogen shift)
- [CH2-][S+](C)OC(C=O)C=O: energy change +0.76 ± 0.03 eV   barrier 3.41 ± 0.09 eV  ([3,3] sigmatropic shift)
- O=CCC1CS(=O)CO1: energy change -0.83 ± 0.03 eV   barrier 3.61 ± 0.03 eV

C[C@@](C=S)(CN)[C@H](N)C(N)=O
- C[C@@]1(C=S)CN[C@@](N)(O)[C@H]1N: energy change +0.47 ± 0.03 eV   barrier 1.94 ± 0.03 eV
- C[C@@]1(C=S)CN[C@](N)(O)[C@H]1N: energy change +0.53 ± 0.03 eV   barrier 2.26 ± 0.03 eV
- C[C@@]1(C=S)CNC(=O)[C@H]1N.N: energy change +0.24 ± 0.03 eV   barrier 2.26 ± 0.03 eV  (loss of ammonia)
- C[C@@](C=S)(CN)[C@H](N)C(=N)O: energy change +0.86 ± 0.03 eV   barrier 2.34 ± 0.03 eV  ([1,3] hydrogen shift)
- C=N.C[C@H](C=S)[C@H](N)C(N)=O: energy change +1.19 ± 0.03 eV   barrier 4.31 ± 0.04 eV
- CC(C=S)(CN)CN.N=C=O: energy change +0.99 ± 0.03 eV   barrier 4.41 ± 0.03 eV  (loss of isocyanic acid)

CCSC#CC1=NNN1
- CCSC#CC(=N)N=N: energy change -0.88 ± 0.03 eV   barrier 1.08 ± 0.03 eV  (ring opening)
- CCSC#CC#N.N=N: energy change -0.57 ± 0.03 eV   barrier 1.68 ± 0.09 eV  (retro-[2+2] cycloaddition)
- C=C.S=C=CC1=NNN1: energy change +0.54 ± 0.03 eV   barrier 1.76 ± 0.03 eV  (loss of ethylene)
- CCN1NNC1=C=C=S: energy change -0.07 ± 0.03 eV   barrier 2.90 ± 0.03 eV  ([1,5] shift of a group)